Lowest calculated barriers found (electronic energies, gas phase; products apart; closed-shell steps only)

Reactions of CC(F)C#CC=O

| product | barrier (kJ/mol) | reaction energy (kJ/mol) |
|---|---|---|
| C=CC#CC=O.F | 262 ± 2 | 44 ± 2 |
| CC(F)=C=C=CO | 263 ± 2 | 54 ± 2 |
| CC=C=C(F)C=O | 265 ± 2 | -7 ± 2 |
| CC=C=C=C=O.F | 298 ± 2 | 54 ± 2 |
| OC=C=C1CC1F | 334 ± 2 | 117 ± 2 |
| C.O=C=C=C=CF | 398 ± 2 | 135 ± 2 |

---

Reactions of C[C@H]1CCC=C[C@H]1O

| product | barrier (kJ/mol) | reaction energy (kJ/mol) |
|---|---|---|
| CC1C=CC=CC1.O | 280 ± 1 | 46 ± 1 |
| C=CCCC(C)C=O | 355 ± 1 | 54 ± 1 |
| CCCC/C=C\C=O | 385 ± 1 | 46 ± 1 |

---

Reactions of CC(N)C#C[BH-]1C[NH2+]1

| product | barrier (kJ/mol) | reaction energy (kJ/mol) |
|---|---|---|
| B1CN1.C#CC(C)N | 253 ± 2 | 156 ± 2 |
| CC=C=C(N)[BH-]1C[NH2+]1 | 305 ± 9 | 12 ± 2 |
| CC1N/C1=C/[BH-]1C[NH2+]1 | 397 ± 9 | 57 ± 2 |
| NC1C/C1=C/[BH-]1C[NH2+]1 | 446 ± 2 | 44 ± 2 |

---

Reactions of CC(O)OC(N)(N)OCO

| product | barrier (kJ/mol) | reaction energy (kJ/mol) |
|---|---|---|
| CC=O.NC(N)=O.OCO | 90 ± 3 | 16 ± 3 |
| CC(O)O.N=C(N)OCO | 189 ± 3 | 16 ± 3 |
| C=O.CC(O)OC(N)(N)O | 195 ± 3 | 63 ± 3 |
| CC=O.NC(N)(O)OCO | 202 ± 3 | 49 ± 3 |
| CC(O)OCO.NC(N)=O | 248 ± 3 | -39 ± 3 |

---

Reactions of C#CC(N)(F)C(N)N

| product | barrier (kJ/mol) | reaction energy (kJ/mol) |
|---|---|---|
| C#CC(=N)C(N)N.F | 136 ± 3 | 55 ± 2 |
| C#CC(N)=C(N)N.F | 189 ± 2 | 11 ± 2 |
| C#C[C@]1(N)N[C@H]1N.F | 198 ± 2 | 117 ± 2 |
| C=C=C(N)F.N=CN | 203 ± 3 | 71 ± 2 |
| C#CC(N)(F)C=N.N | 221 ± 2 | 77 ± 2 |
| C=C1N[C@H](N)[C@@]1(N)F | 312 ± 2 | -55 ± 2 |
| N[C@H]1NC=C[C@]1(N)F | 348 ± 2 | -130 ± 2 |

---

Reactions of C[C@H]1C[C@@H](Cl)C(S)=CS1

| product | barrier (kJ/mol) | reaction energy (kJ/mol) |
|---|---|---|
| C=CC[C@@H](Cl)[C@H](S)C=S | 272 ± 3 | 106 ± 3 |

---

Reactions of C=C(/C=C/CS)CC

| product | barrier (kJ/mol) | reaction energy (kJ/mol) |
|---|---|---|
| CCC1=CC(CS)C1 | 196 ± 2 | 40 ± 2 |
| CC/C(C)=C/C1CS1 | 200 ± 2 | -5 ± 2 |
| CC/C(C)=C\C1CS1 | 235 ± 2 | -5 ± 2 |
| C=C/C=C(/CC)CS | 255 ± 9 | 3 ± 2 |
| CC1(/C=C/CS)CC1 | 325 ± 9 | 41 ± 2 |

---

Reactions of C/C=C\CC(C)=S

| product | barrier (kJ/mol) | reaction energy (kJ/mol) |
|---|---|---|
| C=C[C@H]1C[C@@]1(C)S | 142 ± 2 | 42 ± 2 |
| C[C@H]1S[C@@]2(C)C[C@@H]12 | 215 ± 9 | 36 ± 2 |
| C/C=C\[C@H]1S[C@@H]1C | 222 ± 2 | -5 ± 2 |
| C=C1CC(CC)S1 | 251 ± 9 | -3 ± 2 |
| C=C(S)C/C=C\C | 251 ± 2 | 15 ± 2 |